Computed activation energies (gas phase, electronic energies; relative to separate molecules; machine-learned potential)

From C[C@H]1[C@H](N(C)C)N1C1=CN1
  C=CC(/N=C1/CN1)N(C)C   barrier 27 ± 1 kcal/mol
  CC([C]N(C)C)/N=C1\CN1   barrier 30 ± 1 kcal/mol
  C[C@H]1[C@H](N(C)C)N1C1=NC1   barrier 76 ± 2 kcal/mol  ([1,3] hydrogen shift)
From CC(=N)C(O)P.OCC(Cl)Br
  C[C@](N)(OC[C@H](Cl)Br)[C@H](O)P   barrier 41 ± 1 kcal/mol  (addition)